Hydrogen transfer between molecules, calculated barrier and reaction energy (gas phase, no zero-point energy; relative to separate molecules; products in contact; closed-shell steps only)

barrier, reaction energy in kJ/mol
C=CC=C=NC.SC1CCCS1 | C=C/C=C/[N-]C.[SH+]=C1CCCS1 | 186 ± 9 | 126 ± 9
N=NC(=O)F.S=C1CC=NN1 | N=[NH+]C(=O)F.[S-]C1=NN=CC1 | 151 ± 9 | 113 ± 9
CC(=O)CC#N.O=C=NSC=O | C=C([O-])CC#N.O=C/N=[S+]/C=O | 316 ± 9 | 260 ± 9
C=C1CN=C1F.O/C=C1\CN1 | CC1=C(F)[N-]C1.O=CC1=[NH+]C1 | 213 ± 3 | 130 ± 9
CC(=O)CC#N.O=C=NSC=O | C=C([O-])CC#N.O=CS[N+]#CO | 389 ± 9 | 348 ± 9